Calculated reaction energies (gas phase, no zero-point energy; relative to separate molecules; machine-learned potential, ±0.8 kcal/mol)

Reactant: C1=NP1.CC/C=N/NC
Product: CCC(NNC)N1C=P1
Reaction energy: 3.5 kcal/mol

Reactant: C1=NP1.CC/C=N/NC
Product: C=NPN(C)/N=C/CC
Reaction energy: -38.5 kcal/mol

Reactant: C1=NP1.CC/C=N/NC
Product: CCC(/N=N\C)N1CP1
Reaction energy: -13.3 kcal/mol

Reactant: C1=NP1.CC/C=N/NC
Product: C/C=C\N(NC)N1CP1
Reaction energy: 7.3 kcal/mol

---

Reactant: B/C(O)=C(\C)CSN
Product: C=C(C)C1(O)[BH2-][S+]1N
Reaction energy: -4.6 kcal/mol

Reactant: B/C(O)=C(\C)CSN
Product: CC1CS[NH+]2[BH2-]C12O
Reaction energy: -14.4 kcal/mol

---

Reactant: C=CC(=O)C#N.OCC(O)CS
Product: C=C[C@@](O)(C#N)O[C@@H](CO)CS
Reaction energy: -7.0 kcal/mol

Reactant: C=CC(=O)C#N.OCC(O)CS
Product: C=C[C@@](O)(C#N)SC[C@@H](O)CO
Reaction energy: -9.2 kcal/mol

Reactant: C=CC(=O)C#N.OCC(O)CS
Product: N#CC(=O)CCOC(CO)CS
Reaction energy: -12.7 kcal/mol

Reactant: C=CC(=O)C#N.OCC(O)CS
Product: C[C@@H](SC[C@H](O)CO)C(=O)C#N
Reaction energy: -22.6 kcal/mol

Reactant: C=CC(=O)C#N.OCC(O)CS
Product: N#CC(=O)CCSCC(O)CO
Reaction energy: -20.8 kcal/mol

Reactant: C=CC(=O)C#N.OCC(O)CS
Product: C=CC(=O)C(=N)SCC(O)CO
Reaction energy: -11.1 kcal/mol

Reactant: C=CC(=O)C#N.OCC(O)CS
Product: C[C@@H](O[C@@H](CO)CS)C(=O)C#N
Reaction energy: -12.7 kcal/mol

Reactant: C=CC(=O)C#N.OCC(O)CS
Product: N#CC(=O)CCC(O)(CO)CS
Reaction energy: -24.1 kcal/mol